Calculated relative energies of isomers, kcal/mol (gas phase, no zero-point energy; best shapes found; ±0.6 kcal/mol)

CC1=[Si]2[C@H](CC=O)[C@@H]12 < CC#CC1CC=[O+][SiH-]1 < C/C=C1/[C@H]2C[C]O[Si@@H]12
0.0, 15.7, 45.2

CC(C=S)OC=O < C/C(=C\S)OC=O < CC(O)(C=O)C=S < C=C(C=S)C(O)O < CC(=C=S)C(O)O < C[C@]1(C=S)O[C@H]1O
0.0, 0.8, 7.7, 11.2, 13.8, 23.9

C[C@@]12CC[C@@](Cl)(OC1=S)O2 < CC1=C[C@H](O)[C@H](Cl)OC1=S < C=CC(Cl)OC(=S)C(C)=O < C=C(C)C(=S)OC(Cl)C=O < C[C@]12C[C@H](O1)[C@H](Cl)OC2=S < CC1=C2O[C@@H](Cl)[C@H](C1)OS2
0.0, 9.1, 24.1, 24.2, 24.7, 69.2

CCCCN=C=O < CCC1CNC1=O < CCC1CN=C1O < CCC(=C=O)CN < CCC1=C(O)NC1 < C=[NH+]/C([O-])=C/CC < C=[NH+]/C([O-])=C\CC
0.0, 7.3, 23.3, 24.8, 39.1, 43.1, 47.4

C[C@]12C=C[C@](Cl)(C1)OC2=N < CC(C)(C#N)C=C=C(O)Cl < CC1(C)C=C=C(Cl)OC1=N
0.0, 25.5, 47.1

CC(C)(C)C(CCC#N)N=C=O < CC(C)(C)[C@H]1NC(=O)[C@H]1CC#N < CC(C)(C)[C@H]1N=C(O)[C@H]1CC#N < CC(C)(C)[C@H]1N=C2OC(=N)C[C@H]21 < CC(C)(C)/C=[NH+]/C([O-])=C\CC#N
0.0, 10.7, 27.0, 45.4, 45.8